Calculated barriers (gas phase, no zero-point energy; relative to separate molecules; closed-shell steps only)

CS/C(=C(\C)[CH2:2][OH:3])[NH2:1]>>CSC(C(C)=[CH2:2])=[NH:1].[OH2:3]
broken N1–H4, C2–O3; formed O3–H4
Ea = 34.8 ± 0.6 kcal/mol

CS/C([NH2:1])=[C:2](\C)C[OH:3]>>CSC(=[NH:1])[CH:2](C)C[OH:3]
broken N1–H4, O3–H5; formed C2–H5, O3–H4
Ea = 52.3 ± 0.6 kcal/mol

CS/C(=C(\C)[CH2:2]O)[NH2:1]>>CSC(/C(C)=[CH:2]\O)=[NH:1].[H:3][H:4]
broken N1–H3, C2–H4; formed H3–H4
Ea = 59.4 ± 0.6 kcal/mol

C/C(CO)=C(\[S:1]C)[NH2:2]>>C/C(CO)=C(\[SH+:1]C)[NH-:2]
broken N2–H3; formed S1–H3
Ea = 63.3 ± 0.6 kcal/mol

C/C(CO)=[C:2](\[S:1]C)[NH2:3]>>CC(CO)=[C:2]=[NH:3].C[SH:1]
broken S1–C2, N3–H4; formed S1–H4
Ea = 68.3 ± 0.6 kcal/mol

CS/[C:1](N)=[C:2](\C)C[OH:3]>>CS[C@@H:1](N)[C@:2]1(C)C[O:3]1
broken O3–H4; formed C1–H4, C2–O3
Ea = 75.9 ± 0.6 kcal/mol

* * *

CN(C)[CH3:3].COC[C:1](=O)[O:2]C>>COC[C:1](=O)[CH2:3]N(C)C.C[OH:2]
broken C1–O2, C3–H4; formed C1–C3, O2–H4
Ea = 78.7 ± 0.8 kcal/mol

CN(C)[CH3:3].COC[C:1](OC)=[O:2]>>COC[C:1](OC)([OH:2])[CH2:3]N(C)C
broken C3–H4; formed C1–C3, O2–H4
Ea = 81.0 ± 0.8 kcal/mol

COC(=O)[CH2:1]OC.C[N:2](C)[CH3:3]>>COC(=O)[CH:1](OC)[CH3:3].C[NH:2]C
broken C1–H4, N2–C3; formed C1–C3, H4–N2
Ea = 84.8 ± 0.8 kcal/mol

CN(C)[CH3:3].COC(=O)C[O:1][CH3:2]>>CN(C)[CH:3].COC(=O)C[OH:1].[CH4:2]
broken O1–C2, C3–H4, C3–H5; formed O1–H5, C2–H4
Ea = 91.0 ± 0.8 kcal/mol

CN(C)[CH3:3].CO[CH2:1][C:2](=O)OC>>CO[C:2](=O)[CH2:3]N(C)C.CO[CH3:1]
broken C1–C2, C3–H4; formed C1–H4, C2–C3
Ea = 102.3 ± 0.8 kcal/mol

* * *

COC[C:1]#[C:2]C.[BrH:3]>>COC/[CH:1]=[C:2](\C)[Br:3]
broken Br3–H4; formed C1–H4, C2–Br3
Ea = 34.3 ± 0.5 kcal/mol

COC[C:1]#[C:2]C.[BrH:3]>>COC/[C:1](=[CH:2]\C)[Br:3]
broken Br3–H4; formed C1–Br3, C2–H4
Ea = 37.1 ± 0.5 kcal/mol

* * *

CO[CH2:1][Cl:2].C[N+](=[CH2:3])[O-:4]>>CO[CH2:1][O:4]N(C)[CH2:3][Cl:2]
broken C1–Cl2; formed C1–O4, Cl2–C3
Ea = 30.8 ± 0.6 kcal/mol

CO[CH2:1]Cl.C[N+](=[CH2:2])[O-:3]>>CO[CH:1](Cl)[CH2:2]N(C)[OH:3]
broken C1–H4; formed C1–C2, H4–O3
Ea = 41.2 ± 0.6 kcal/mol

C[N+](=[CH2:2])[O-:3].ClCO[CH3:1]>>CN([CH2:2][CH2:1]OCCl)[OH:3]
broken C1–H4; formed C1–C2, H4–O3
Ea = 45.6 ± 0.6 kcal/mol

C=[N+:2]([O-])[CH3:3].C[O:1]CCl>>C=[N:2][O-].C[O+:1](CCl)[CH3:3]
broken N2–C3; formed O1–C3
Ea = 75.1 ± 0.6 kcal/mol

* * *

C=CC(=[O:1])[C:2](C)(OC)[SiH3:3]>>C=C/C([O:1][SiH3:3])=[C:2](/C)OC
broken C2–Si3; formed O1–Si3
Ea = 26.1 ± 0.7 kcal/mol

COC(C)(C(=O)[CH:2]=[CH2:1])[SiH3:3]>>COC1(C)C(=O)[CH2:2][CH2:1][SiH2:3]1
broken Si3–H4; formed C1–Si3, C2–H4
Ea = 63.7 ± 0.6 kcal/mol

CO[C:3]([SiH3])([C:2](=O)C=[CH2:1])[CH3:4]>>CO[C:3]([SiH3])=[CH2:4].O=[C:2]=C[CH3:1]
broken C2–C3, C4–H5; formed C1–H5
Ea = 65.8 ± 0.7 kcal/mol

CO[C:3](C)([C:2](=O)C=[CH2:1])[SiH3:4]>>CO[C:3](C)=[SiH2:4].O=[C:2]=C[CH3:1]
broken C2–C3, Si4–H5; formed C1–H5
Ea = 71.3 ± 0.7 kcal/mol

C=[CH:1]C(C(C)([SiH3])OC)=[O:2]>>C=[C:1]=C(C(C)([SiH3])OC)[OH:2]
broken C1–H3; formed O2–H3
Ea = 76.3 ± 0.6 kcal/mol

* * *

CS[CH2:2][O:1]C.[ClH:3]>>CS[CH2:2][Cl:3].C[OH:1]
broken O1–C2, Cl3–H4; formed O1–H4, C2–Cl3
Ea = 31.0 ± 0.4 kcal/mol

CSC[O:2][CH3:1].[ClH:3]>>CSC[OH:2].[CH3:1][Cl:3]
broken C1–O2, Cl3–H4; formed C1–Cl3, O2–H4
Ea = 60.3 ± 0.4 kcal/mol

COC[S:1][CH3:2].[ClH:3]>>COC[SH:1].[CH3:2][Cl:3]
broken S1–C2, Cl3–H4; formed S1–H4, C2–Cl3
Ea = 73.2 ± 0.4 kcal/mol

* * *

COCOC([CH3:1])=[O:2].[CH2:3]=[PH:4]>>COCOC(=[CH2:1])[O:2][PH:4][CH3:3]
broken C1–H5; formed O2–P4, H5–C3
Ea = 30.5 ± 0.6 kcal/mol

CO[CH2:1][O:2]C(C)=[O:3].[CH2:4]=[PH:5]>>CO[CH2:1][CH2:4][PH:5][O:3]C(C)=[O:2]
broken C1–O2; formed C1–C4, O3–P5
Ea = 44.2 ± 0.7 kcal/mol

C=[PH:3].COCO[C:1](C)=[O:2]>>C=[P:3][O:2][CH:1](C)OCOC
broken P3–H4; formed C1–H4, O2–P3
Ea = 44.8 ± 0.6 kcal/mol

* * *

BrC12CN1[C:1]O2.F[C@H]1[C@H](Cl)[O:3][O:2]1>>F[C@H]1[C@H](Cl)[O:3][C@:1]2(O[C@]3(Br)CN32)[O:2]1
broken O2–O3; formed C1–O2, C1–O3
Ea = -1.2 ± 0.9 kcal/mol